Computed reactions, easiest found (gas phase, no zero-point energy; reactants and products apart; closed-shell steps only)

# C=C1C(=N)C1=S.F/C(Cl)=N/CBr
  N=C1C2=C1SC(F)(Cl)N(CBr)C2   activation energy 11.0 ± 0.9 kcal/mol; energy change -28.2 ± 0.8 kcal/mol  ([4+2] cycloaddition)
  FC1(Cl)NC2=C(CN1CBr)C2=S   activation energy 17.6 ± 2.2 kcal/mol; energy change -37.8 ± 0.8 kcal/mol  ([4+2] cycloaddition)
  C=C1C2=C1SN(CBr)C(F)(Cl)N2   activation energy 30.2 ± 0.9 kcal/mol; energy change -12.1 ± 0.9 kcal/mol  ([4+2] cycloaddition)
  FC1(Cl)CC2=C(NN1CBr)C2=S   activation energy 31.8 ± 0.8 kcal/mol; energy change -19.9 ± 0.8 kcal/mol  ([4+2] cycloaddition)

# ClCC1CCOC1
  C=C1CCOC1.Cl   activation energy 62.6 ± 0.5 kcal/mol; energy change +18.8 ± 0.5 kcal/mol  (loss of hydrogen chloride)
  C=CCCOCCl   activation energy 68.0 ± 0.5 kcal/mol; energy change +17.0 ± 0.5 kcal/mol
  ClC1CCCOC1   activation energy 72.1 ± 0.5 kcal/mol; energy change -5.4 ± 0.5 kcal/mol
  ClC1CCOCC1   activation energy 72.6 ± 0.5 kcal/mol; energy change -5.5 ± 0.5 kcal/mol
  C=C(CCl)CCO   activation energy 81.2 ± 0.5 kcal/mol; energy change +9.4 ± 0.5 kcal/mol
  C=CC(CO)CCl   activation energy 85.0 ± 0.5 kcal/mol; energy change +9.5 ± 0.5 kcal/mol
  OC[C@H]1CC[C@H]1Cl   activation energy 98.3 ± 2.1 kcal/mol; energy change +9.9 ± 0.5 kcal/mol
  OCC[C@H]1C[C@@H]1Cl   activation energy 104.3 ± 2.1 kcal/mol; energy change +16.3 ± 0.5 kcal/mol

# CCC1ONCS1
  CCC=O.N=CS   activation energy 49.9 ± 0.5 kcal/mol; energy change -15.3 ± 0.5 kcal/mol
  C=N.CCC(=O)S   activation energy 61.5 ± 2.1 kcal/mol; energy change -19.9 ± 0.5 kcal/mol
  C/C=C\SCNO   activation energy 62.1 ± 0.6 kcal/mol; energy change +11.9 ± 0.5 kcal/mol
  C/C=C/ONCS   activation energy 67.1 ± 0.5 kcal/mol; energy change +18.2 ± 0.5 kcal/mol

# CC1CC=NC1=C=O
  C=CC/C=N\C#CO   activation energy 68.7 ± 0.6 kcal/mol; energy change +52.5 ± 0.6 kcal/mol
  CC1C=CN=C1C=O   activation energy 68.7 ± 0.6 kcal/mol; energy change -7.8 ± 0.6 kcal/mol  ([1,5] hydrogen shift)
  C[C@H]1C=CN2C(=O)[C@@H]12   activation energy 72.6 ± 0.6 kcal/mol; energy change +17.6 ± 0.6 kcal/mol
  O=C1CC2CCN=C12   activation energy 72.9 ± 2.1 kcal/mol; energy change +11.1 ± 0.6 kcal/mol